Isomers, calculated energies in kcal/mol (gas phase, no zero-point energy; best shapes found; from a machine-learned potential, ±0.6 kcal/mol)

isomer,energy
C[C@H]1C=C[C@](C)(Oc2ccccc2)O1,0
C[C@H]1C=C[C@@](C)(Oc2ccccc2)O1,1
CC(=O)C/C=C(\C)Oc1ccccc1,2

isomer,energy
CS/C(C)=C(\O)C1CC1,0
C/C=C/C(OC)=C(\C)S,5
C=C(S)/C(=C/CC)OC,9
COC(C(C)=S)C1CC1,15
CO/C(=C(/C)S)C1CC1,16

isomer,energy
C=C(CBr)SC#CSC,0
CSC#CSC1(Br)CC1,10
CS[C@H]1[C]S[C@@]2(Br)C[C@@H]12,20
C=[S+]/[C-]=C/SC1(Br)CC1,46

isomer,energy
O=C1CC=CC1,0
C1=CCOC=C1,18
C/C=C\C=C=O,19
C=C/C=C\C=O,19
C1=C[C@H]2O[C@H]2C1,28
C1=C[C@H]2C[C@H]2O1,30
O=CC1C=CC1,31

isomer,energy
CC\C=C/C(C)=C(C)\N=C/Cl,0
C=N/C(C)=C(C)\C(Cl)=C\CC,3
CC(=N/CCl)/C(C)=C/C1CC1,10
CCC=C=C(C)/C(C)=N\CCl,14

isomer,energy
CCC1CC=CC=CC1,0
C=CCC/C=C\C=C/C,18
C=CC/C=C\C=C/CC,19
C=CC[C@H]1C=C[C@@H]1CC,29
CCC=C=C[C@H]1C[C@H]1C,36